Computed reactions, easiest found (electronic energies, gas phase; relative to separate molecules; products apart, ions in contact)

# C=N[SiH2]C(F)(Br)CC

| product | reaction energy (kcal/mol) | barrier (kcal/mol) | kind |
|---|---|---|---|
| Br.C=N[SiH2]/C(F)=C/C | 17.7 ± 0.6 | 45.7 ± 0.6 | loss of hydrogen bromide |
| Br.C=N[SiH2]/C(F)=C\C | 19.8 ± 0.6 | 51.3 ± 0.6 | loss of hydrogen bromide |
| Br.C=N/[SiH]=C(/F)CC | 43.8 ± 0.6 | 60.9 ± 2.1 | loss of hydrogen bromide |
| Br.C=N/[SiH]=C(\F)CC | 43.8 ± 0.6 | 65.0 ± 2.1 | loss of hydrogen bromide |
| C=N/[SiH]=C(/Br)CC.F | 31.1 ± 0.6 | 74.6 ± 0.6 | loss of hydrogen fluoride |
| C=N/[SiH]=C(\Br)CC.F | 31.1 ± 0.6 | 76.3 ± 0.6 | loss of hydrogen fluoride |

---

# C=C1ONC1=C=S.C=C=C(F)NS

| product | reaction energy (kcal/mol) | barrier (kcal/mol) | kind |
|---|---|---|---|
| C=C1O[NH+]=C1C=S.C=C=C(F)N[S-] | -3.0 ± 2.2 | 18.0 ± 2.2 | hydrogen transfer between molecules |
| F/C(NS)=C1\CC(=S)C2=C(C1)ON2 | -71.4 ± 0.9 | 18.1 ± 2.2 | [4+2] cycloaddition |
| C=C1CC2=C(NO2)C(=S)C1(F)NS | -73.2 ± 0.9 | 20.5 ± 2.2 | [4+2] cycloaddition |
| C#C[C@@](F)(NS)[C@@]1(C=S)NOC1=C | -34.3 ± 0.9 | 37.5 ± 0.9 | addition |

---

# CC(=O)[SH+]CC1CO1

| product | reaction energy (kcal/mol) | barrier (kcal/mol) | kind |
|---|---|---|---|
| CC(=O)SCC1C[OH+]1 | -6.0 ± 0.6 | 0.4 ± 0.6 | [1,4] hydrogen shift |
| CC(=O)[O+]1CC1CS | -1.2 ± 0.6 | 2.5 ± 0.6 | [1,4] shift of a group |
| C1CO1.C=[S+]C(C)=O | 18.1 ± 0.6 | 57.9 ± 0.6 |  |

---

# C=NC(C)SC(C)(C)F

| product | reaction energy (kcal/mol) | barrier (kcal/mol) | kind |
|---|---|---|---|
| C=NC(C)SC(=C)C.F | 16.3 ± 0.6 | 50.2 ± 0.6 | loss of hydrogen fluoride |
| C=NC(C)F.CC(C)=S | 15.5 ± 0.7 | 55.5 ± 0.7 |  |
| C/C=N\CSC(C)(C)F | -0.4 ± 0.6 | 55.9 ± 0.7 | [1,3] shift of a group |
| C/C=N/CC.CC(F)=S | 13.6 ± 0.7 | 92.3 ± 0.8 |  |